Ring opening: 10 computed examples (gas phase, electronic energies; machine-learned potential)

barrier, reaction energy in kcal/mol
CCC1C=C(C)C1 → C=C(C)/C=C\CC: 40.2 ± 0.3, -6.1 ± 0.3
Clc1ccc(C2C=CC2)cc1 → C=C/C=C/c1ccc(Cl)cc1: 28.6 ± 0.8, -14.4 ± 0.8
C#CC1=CCC1 → C#CC(=C)C=C: 35.9 ± 0.3, -8.8 ± 0.2
N#CC1=CC(c2ccncc2)C1 → C=C(C#N)/C=C/c1ccncc1: 29.6 ± 0.8, -12.4 ± 0.8
CC(=O)NC1C=CC1 → C=C/C=C/NC(C)=O: 26.6 ± 0.6, -14.6 ± 0.6
CCC1C=C([Si](C)(C)C)C1 → C=C(/C=C\CC)[Si](C)(C)C: 39.3 ± 0.7, -6.2 ± 0.7
C=CCC1C=CC1 → C=C/C=C/CC=C: 33.9 ± 0.3, -11.9 ± 0.3
CSC1C=C(C2CC2)C1 → C=C(/C=C/SC)C1CC1: 29.2 ± 0.6, -9.2 ± 0.6
CS(=O)(=O)C1C=CC1 → C=C/C=C\S(C)(=O)=O: 34.7 ± 0.7, -7.1 ± 0.6
OCC1C=CC1 → C=C/C=C/CO: 34.9 ± 0.3, -11.2 ± 0.2